Isomers, calculated energies in kJ/mol (gas phase, electronic energies; best shapes found; from a machine-learned potential, ±2 kJ/mol)

isomer,energy
C=C(N)C#CCC,0
CCC(C)=C=C=N,20
CCC1CC1=C=N,51
CCC1=C(C=N)C1,70
NC1CCC2=C1C2,145
CCC1=C2[C@@H]1[C@@H]2N,180
CCC1=C([C]N)C1,204